Calculated relative energies of isomers, kJ/mol (electronic energies, gas phase; best shapes found; machine-learned potential, ±1.5 kJ/mol)

| isomer | energy |
|---|---|
| C#CC(C)N | 0 |
| C=C1NC1C | 23 |
| CC1[C-]=C[NH2+]1 | 238 |